Lowest calculated barriers found (gas phase, no zero-point energy; relative to separate molecules; ±0.8 kcal/mol)

C=C1COC1S.S=C1C=NPC1
1. C[C@]1([C@@H]2N=PCC2=S)CO[C@@H]1S; barrier 19.8 kcal/mol   ΔE = -26.2 kcal/mol
2. C=C1CO[C@H]1SS[C@@H]1C=NPC1; barrier 44.2 kcal/mol   ΔE = -24.6 kcal/mol